Calculated reactions, lowest barriers found (gas phase, no zero-point energy; products apart; closed-shell steps only; ±0.6 kcal/mol)

reaction, barrier, reaction energy (kcal/mol)
NO/C=C/CC(Cl)C=S >> NOCC1CC(Cl)=CS1  53.7  -17.6
NO/C=C/CC(Cl)C=S >> Cl.NO/C=C/C=C/C=S  57.5  7.0
NO/C=C/CC(Cl)C=S >> NO/C=C/C/C(Cl)=C\S  60.8  -0.2
NO/C=C/CC(Cl)C=S >> Cl.NO/C=C/CC=C=S  68.3  18.0